Lowest calculated barriers found (electronic energies, gas phase; products apart; ±0.7 kcal/mol)

From CCCSC(N)([SiH3])CCC

| product | reaction energy (kcal/mol) | barrier (kcal/mol) | kind |
|---|---|---|---|
| CCCC(=N)[SiH3].CCCS | +18.6 | 48.5 |  |
| CCCSC([NH3+])([SiH2-])CCC | +42.9 | 56.2 | [1,3] hydrogen shift |
| CCCSC1(N)CCC[SiH2]1.[H][H] | +11.8 | 82.8 | loss of hydrogen |
| CCC.CCCSC(=N)[SiH3] | +12.2 | 104.7 |  |